Calculated reaction path (gas phase, electronic energies; machine-learned potential, ±2 kJ/mol)

NC(=O)c1cncs1 → N=C(O)c1cncs1 ([1,3] hydrogen shift)

Reactant (Å):
C 0.41 -1.07 -0.24
C -0.29 0.09 -0.03
S -1.84 -0.04 -0.74
C -1.44 -1.63 -1.25
N -0.25 -2.05 -0.93
C 0.08 1.35 0.66
N 1.31 1.39 1.21
O -0.70 2.29 0.71
H 1.42 -1.26 0.10
H -2.15 -2.23 -1.80
H 1.94 0.61 1.17
H 1.59 2.23 1.69

Transition state (Å), 192 kJ/mol above it:
C 0.43 -1.16 -0.26
C -0.21 0.02 -0.03
S -1.78 -0.03 -0.71
C -1.46 -1.62 -1.25
N -0.27 -2.10 -0.96
C 0.27 1.20 0.68
N 1.42 1.41 1.27
O -0.45 2.26 0.82
H 1.44 -1.39 0.06
H -2.20 -2.17 -1.81
H 2.18 0.76 1.33
H 0.70 2.52 1.42

Product (Å), at 49 kJ/mol:
C 0.51 -1.17 -0.24
C -0.11 0.02 0.02
S -1.69 -0.01 -0.65
C -1.39 -1.60 -1.21
N -0.21 -2.09 -0.94
C 0.42 1.19 0.74
N 1.56 1.31 1.29
O -0.46 2.20 0.78
H 1.52 -1.42 0.08
H -2.14 -2.14 -1.76
H 2.12 0.48 1.19
H -0.03 2.91 1.27

Bond lengths, start to saddle to product (Å; atoms in order): N7-H12 1.00, 1.32, 2.25; O8-H12 2.49, 1.32, 0.97


O=CC[C@H]1C[C@@H]1SS → O=CCCCC=S=S

Reactant (Å):
O 0.47 1.57 1.86
C 1.42 1.24 1.20
C 1.32 0.64 -0.18
C -0.09 0.34 -0.59
C -0.37 -0.59 -1.73
C -0.65 -1.02 -0.31
S -2.35 -1.19 0.15
S -2.27 -0.88 2.17
H 2.45 1.39 1.58
H 1.80 1.34 -0.87
H 1.95 -0.26 -0.20
H -0.79 1.16 -0.46
H -1.22 -0.36 -2.36
H 0.46 -1.07 -2.23
H 0.02 -1.76 0.12
H -2.10 0.45 2.16

Transition state (Å), 218 kJ/mol above it:
O 0.27 2.16 1.78
C 1.22 1.57 1.33
C 1.15 0.63 0.15
C -0.27 0.32 -0.27
C -0.36 -0.49 -1.62
C -0.80 -1.36 -0.55
S -2.43 -1.56 -0.04
S -1.98 -1.11 1.90
H 2.23 1.70 1.77
H 1.72 1.11 -0.66
H 1.69 -0.28 0.40
H -0.96 1.15 -0.35
H -1.12 -0.11 -2.28
H 0.60 -0.71 -2.08
H -0.06 -1.93 -0.00
H -0.83 -0.11 0.82

Product (Å), at 2 kJ/mol:
O 1.22 2.99 0.79
C 1.77 1.92 0.78
C 1.16 0.66 0.22
C -0.23 0.88 -0.35
C -0.80 -0.37 -1.03
C -0.94 -1.53 -0.10
S -2.42 -2.06 0.34
S -2.39 -3.55 1.57
H 2.79 1.81 1.20
H 1.85 0.28 -0.54
H 1.17 -0.08 1.02
H -0.20 1.69 -1.07
H -1.78 -0.13 -1.45
H -0.15 -0.67 -1.85
H -0.08 -2.04 0.32
H -0.90 1.20 0.45

Changing bonds at start, saddle and product (Å; atoms numbered as listed): C4-C6 1.50, 1.78, 2.53; S8-H16 1.34, 1.87, 5.10; C4-H16 3.41, 1.30, 1.09


CC1=C(O)C(C)(O)CO1 → C[C@@H]1OC[C@@](C)(O)C1=O

Reactant (Å):
C -1.08 1.23 -2.26
C -0.66 0.43 -1.10
C 0.54 0.20 -0.58
O 1.74 0.70 -1.00
C 0.42 -0.59 0.69
C 0.67 0.26 1.92
O 1.36 -1.67 0.63
C -1.03 -1.07 0.54
O -1.68 -0.16 -0.36
H -1.71 2.07 -1.95
H -1.66 0.63 -2.96
H -0.21 1.63 -2.77
H 2.39 0.01 -0.84
H 0.58 -0.35 2.83
H 1.65 0.71 1.89
H -0.08 1.05 1.98
H 1.59 -1.92 1.53
H -1.02 -2.07 0.10
H -1.59 -1.07 1.47

Transition state (Å), 257 kJ/mol above it:
C -0.84 1.34 -2.17
C -0.53 0.44 -1.05
C 0.69 0.15 -0.45
O 1.93 0.70 -0.67
C 0.40 -0.66 0.80
C 0.41 0.25 2.01
O 1.29 -1.74 0.96
C -0.99 -1.20 0.45
O -1.55 -0.27 -0.52
H -1.50 2.14 -1.83
H -1.33 0.81 -2.98
H 0.09 1.78 -2.53
H 1.28 -0.37 -1.34
H 0.23 -0.34 2.91
H 1.38 0.74 2.10
H -0.36 1.02 1.93
H 2.18 -1.37 0.86
H -0.89 -2.17 -0.02
H -1.68 -1.24 1.29

Product (Å), at -42 kJ/mol:
C -0.65 1.40 -1.94
C -0.28 0.05 -1.38
C 0.90 0.07 -0.43
O 2.01 0.50 -0.64
C 0.47 -0.63 0.86
C 0.14 0.41 1.92
O 1.47 -1.52 1.29
C -0.76 -1.37 0.36
O -1.34 -0.48 -0.60
H -0.89 2.09 -1.13
H -1.53 1.31 -2.58
H 0.18 1.80 -2.52
H -0.03 -0.65 -2.19
H -0.15 -0.10 2.83
H 1.01 1.03 2.12
H -0.68 1.05 1.59
H 2.32 -1.09 1.16
H -0.46 -2.31 -0.11
H -1.50 -1.56 1.13

Bond lengths, start to saddle to product (Å; atoms in order): O4-H13 0.96, 1.42, 2.80; C2-H13 3.10, 2.00, 1.10